Hydrogen transfer between molecules, calculated (gas phase, no zero-point energy; relative to separate molecules; products in contact)

barrier, reaction energy in kcal/mol
C=C(N)NO.OC1=NNO1 → C/C(N)=[NH+]/O.[O-]C1=NNO1: -7.6 ± 0.7, -28.9 ± 0.7
CC1=C(S)PC1.NC1=CN=C=C1 → CC1=C([S-])PC1.[NH2+]=C1C=CN=C1: -2.4 ± 2.2, -46.2 ± 2.2
CCC(=N)N.SC1=CC1 → CCC(N)=[NH2+].[S-]C1=CC1: -2.4 ± 0.6, -6.6 ± 0.6
C=C(N)OCC.CS/C(S)=N/Cl → CCOC(C)=[NH2+].CS/C([S-])=N/Cl: 5.7 ± 0.8, -14.7 ± 0.8
C=NC(C)=C=N.CC(=N)[SiH3] → C/N=C(/C)C#[NH+].C=C([NH-])[SiH3]: 45.4 ± 2.1, 39.3 ± 2.1